Calculated reactions (gas phase, electronic energies; products apart; from a machine-learned potential)

reactant: CC[C@@:1]12C[C@@H]([SiH3])[C@@H:2]1N2
product: CC[C:1]1=[NH+][CH-:2]C([SiH3])C1
bonds: broken C1–C2
barrier: 44.5 ± 2.1 kcal/mol
reaction energy: +3.2 ± 0.6 kcal/mol

---

reactant: C1=[C:1]2[N+:2]13NSC[C-:3]23
product: C1=[N:2]NSC[C:3]#[C:1]1
bonds: broken C1–N2, N2–C3
barrier: 2.5 ± 0.6 kcal/mol
reaction energy: -75.1 ± 0.5 kcal/mol

---

reactant: NC1=C=[N:1][CH:2](NO)[O:3][CH2:4]1
product: NC(C#[N:1])=[CH2:4].ON[CH:2]=[O:3]
bonds: broken N1–C2, O3–C4
barrier: 16.0 ± 0.6 kcal/mol
reaction energy: -44.6 ± 0.7 kcal/mol

reactant: ONC1N=[C:2]=C([NH2:1])CO1
product: ONC1N=[CH:2]C(=[NH:1])CO1
bonds: broken N1–H3; formed C2–H3
barrier: 31.8 ± 0.6 kcal/mol
reaction energy: -39.7 ± 0.7 kcal/mol

reactant: N[C:1]1=C=N[CH:2](NO)[O:3][CH2:4]1
product: N[C:1]#C/N=[CH:2]\NO.[O:3]=[CH2:4]
bonds: broken C1–C4, C2–O3
barrier: 34.4 ± 0.6 kcal/mol
reaction energy: +13.9 ± 0.7 kcal/mol

reactant: N[C:1]1=C=N[CH:2](NO)[O:3]C1
product: N[C:1]1([C]/N=[CH:2]\NO)C[O:3]1
bonds: broken C2–O3; formed C1–O3
barrier: 35.4 ± 0.7 kcal/mol
reaction energy: +17.2 ± 0.7 kcal/mol

reactant: NC1=C=N[CH:1]([NH:2]O)[O:3]C1
product: NC(=C=N/[CH:1]=[N:2]\O)C[OH:3]
bonds: broken C1–O3, N2–H4; formed O3–H4
barrier: 47.3 ± 0.7 kcal/mol
reaction energy: -22.6 ± 0.7 kcal/mol

reactant: NC1=[C:1]=[N:2]C(N[OH:3])OC1
product: NC1=[C:1]2[NH:2]C(N[O:3]2)OC1
bonds: broken O3–H4; formed C1–O3, N2–H4
barrier: 51.6 ± 0.6 kcal/mol
reaction energy: -12.0 ± 0.6 kcal/mol